Loss of hydrogen: 12 computed examples (gas phase, electronic energies; products apart; closed-shell steps only)

reaction energy, barrier in kcal/mol
COC(CF)OC | COC(=CF)OC.[H][H] | 40.0 ± 0.5 | 105.5 ± 0.5
C/C=C(\C)C(O)CS | C/C=C(\C)C(=O)CS.[H][H] | 20.2 ± 0.6 | 58.9 ± 0.6
C=C(N)C(C)CO | C=C(N)C(C)C=O.[H][H] | 24.8 ± 0.5 | 91.2 ± 0.5
C=C=NCCCl | C#C/N=C/CCl.[H][H] | 46.7 ± 0.4 | 85.9 ± 0.4
COC(CS)OC | COC(C=S)OC.[H][H] | 37.7 ± 0.5 | 84.4 ± 0.5
[BH3-]/[O+]=C(\C)Cl | BOC(=C)Cl.[H][H] | 4.5 ± 0.4 | 28.2 ± 0.4
COC(CCO)OC | COC(CC=O)OC.[H][H] | 25.8 ± 0.3 | 93.2 ± 0.4
COC(C)(OC)B(O)O | COC1(C)OCOB1O.[H][H] | 26.4 ± 0.6 | 91.6 ± 0.6
CCC(OC)(OC)B(O)O | CCC1(OC)OCOB1O.[H][H] | 22.9 ± 0.7 | 88.0 ± 0.7
N/N=C(/N)CCl | N=N/C(N)=C/Cl.[H][H] | 45.0 ± 0.4 | 69.7 ± 0.4
CC/C(O)=C(/C)C[SiH3] | CC1=C(O)C(C)[SiH2]C1.[H][H] | 11.1 ± 0.6 | 78.8 ± 0.6
COC(C[SiH3])OC | COC1C[SiH2]CO1.[H][H] | 13.1 ± 0.5 | 83.7 ± 0.5